Calculated relative energies of isomers, kJ/mol (electronic energies, gas phase; best shapes found)

C[C@@H]1C[C@H]([SiH3])[C@@H](S)C1 < CC(C)CC([SiH3])C=S < CC(CC=S)CC[SiH3] < CC(/C=C/S)CC[SiH3] < C=C(CC[SiH3])CCS < CCC(C[SiH3])CC=S
0, 50 ± 2, 59 ± 2, 62 ± 2, 64 ± 2, 65 ± 2

C=C1C(=O)C(=O)C1=C=S < O=C=C1OCC1=C=C=S < O=C=C1O[C@@H]2C(=C=S)[C@H]12 < O=C1C(=C=S)C2=C1OC2 < S=C1C#CCOC#CO1 < [O-]C#COCC#CC#[S+]
0, 189 ± 3, 270 ± 3, 296 ± 3, 379 ± 3, 400 ± 9

OCC[SiH2]Cl < OCC([SiH3])Cl < OC([SiH3])CCl
0, 162 ± 1, 169 ± 1

N=CO[Si@@H]1C[C@H](O)N1 < C=NO[SiH](N)CC=O < C=NO[Si@@H]1C[C@H](O)N1 < CN1O[Si@@]12C[C@H](O)N2
0, 112 ± 2, 159 ± 2, 185 ± 2

CC1=C[SiH2]NC1(C)C < CC1=C[SiH2]NC(C)C1 < C=C(C)/C(C)=C\[SiH2]N < C/C=C/[SiH2]N=C(C)C < CC1=C[SiH-][NH2+]C1(C)C
0, 4 ± 2, 53 ± 2, 71 ± 2, 142 ± 2

C/N=C(\C)C(C)(F)OC < C=C(NC)C(C)(F)OC < CN[C@@]1(C)CO[C@]1(C)F
0, 11 ± 3, 16 ± 3

C=C/C(=C/F)C(=O)Br < O=C(Br)C1=CCC1F < O=C=C=CCC(F)Br < O/C(Br)=C1\C=CC1F
0, 9 ± 2, 84 ± 2, 97 ± 2

C=NC1(CCl)N=C(C)ON1 < C[C@@]12C=N[C@@](CCl)(NO1)N2 < C=NC1(CCl)NOC(=C)N1 < C=NC1(CCl)N=C(C)[NH+]1[O-]
0, 25 ± 3, 69 ± 3, 194 ± 3

CNC(C)CC[SiH2]O < CCC(CO)N(C)[SiH3] < CNC(CO)CC[SiH3]
0, 125 ± 2, 168 ± 2

C=NCC=C=CNC < CN=C=C=CCNC < CNC#CC1CN1C < C=[N+](C)[CH-]C#CNC
0, 28 ± 2, 69 ± 2, 116 ± 2